Isomers by computed energy, kJ/mol (electronic energies, gas phase; best shapes found)

CSC1(CO)CCNN1 < CSC1([CH-]O)CCN[NH2+]1 < CSC1(CO)C[CH-]N[NH2+]1
0, 268 ± 3, 340 ± 3

O/C=C1\CCOC1 < C=C1COCC1O < C=C(C=O)COC < COC1(C=O)CC1
0, 11 ± 1, 27 ± 1, 58 ± 1